Computed reactions, easiest found (gas phase, electronic energies; products apart; closed-shell steps only; machine-learned potential)

CC12NC3[BH-](C1=O)[O+]32
→ Cc1[nH+]c[bH-]o1.[C-]#[O+]: Ea = 12 ± 2 kJ/mol; energy change -250 ± 2 kJ/mol  (loss of carbon monoxide)
→ CC1=[NH+]C2O[BH-]2C1=O: Ea = 46 ± 2 kJ/mol; energy change -104 ± 2 kJ/mol  (ring opening)
→ CC1=[O+][BH-](C=N)C1=O: Ea = 159 ± 2 kJ/mol; energy change -72 ± 3 kJ/mol

* * *

CC(C)(C)[C@@H]1C(=O)N[C@@H]1C(=O)O
→ CC(C)(C)/C=C\C(=O)O.N=C=O: Ea = 247 ± 4 kJ/mol; energy change 44 ± 4 kJ/mol  (retro-[2+2] cycloaddition)
→ CC(C)(C)C=C=O.N=CC(=O)O: Ea = 265 ± 4 kJ/mol; energy change 151 ± 4 kJ/mol  (retro-[2+2] cycloaddition)
→ CC(C)(C)[C@@H]1C(=O)N2[C@@H]1C2(O)O: Ea = 267 ± 4 kJ/mol; energy change 192 ± 4 kJ/mol
→ CC(C)(C)C1C(=O)NC1=C(O)O: Ea = 313 ± 4 kJ/mol; energy change 110 ± 4 kJ/mol  ([1,3] hydrogen shift)
→ C.CC(C)=C1C(=O)NC1C(=O)O: Ea = 434 ± 4 kJ/mol; energy change 70 ± 4 kJ/mol  (loss of methane)

* * *

C=C=C(CN=C)C(C)Cl
→ C=NCCC#CC(C)Cl: Ea = 136 ± 3 kJ/mol; energy change 6 ± 3 kJ/mol  ([3,3] sigmatropic shift)
→ C#N.C=CC(=C)C(C)Cl: Ea = 178 ± 3 kJ/mol; energy change -44 ± 3 kJ/mol  (loss of hydrogen cyanide)
→ C#C[C@@]1([C@@H](C)Cl)CN1C: Ea = 209 ± 3 kJ/mol; energy change 59 ± 3 kJ/mol
→ C#C/C(=C\C)CN=C.Cl: Ea = 210 ± 3 kJ/mol; energy change 75 ± 3 kJ/mol  (loss of hydrogen chloride)
→ C=C1CNC/C1=C(\C)Cl: Ea = 263 ± 9 kJ/mol; energy change -107 ± 3 kJ/mol
→ C=N[C@@H]1C(C)=C1[C@@H](C)Cl: Ea = 319 ± 9 kJ/mol; energy change 46 ± 3 kJ/mol
→ CC(Cl)C1=C=CCNC1: Ea = 394 ± 3 kJ/mol; energy change 33 ± 3 kJ/mol